Computed reactions and their energies (gas phase, no zero-point energy; reactants and products apart; closed-shell steps only)

C=C=C(Br)C#N.C=C=CC(=S)Br
  C=C1C=C(Br)SC(=C)C1(Br)C#N   energy change -2.89 ± 0.04 eV  ([4+2] cycloaddition)
  C=C=C(Br)C1=NC(=C)C=C(Br)S1   energy change -1.92 ± 0.04 eV  ([4+2] cycloaddition)


C=C(O)Br.C=CCNSC
  CSNCC(C)CC(=O)Br   energy change -2.02 ± 0.03 eV  (addition)
  CSN/C=C/CC(C)(O)Br   energy change -1.63 ± 0.03 eV  (addition)
  C=CCN(SC)C(C)(O)Br   energy change -1.17 ± 0.03 eV  (addition)
  CSN1C[C@H](C)C[C@@]1(O)Br   energy change -2.26 ± 0.03 eV


C[C@H](F)[C@@H](N)C1(N)CC1
  C=C[C@H](N)[C@H](N)[C@H](C)F   energy change -0.09 ± 0.03 eV
  CC(F)CN.N=C1CC1   energy change 1.50 ± 0.03 eV


COC1=CO[C@H]2C[C@@H]12
  COC1=CC=COC1   energy change -0.70 ± 0.01 eV
  C=C/C=C(\C=O)OC   energy change -0.63 ± 0.01 eV
  CO[C@@H]1[C]O[C@H]2C[C@@H]12   energy change 1.87 ± 0.01 eV  ([1,2] hydrogen shift)
  C=C1C=C(OC)CO1   energy change -0.87 ± 0.01 eV
  COC(C=O)C1C=C1   energy change 1.16 ± 0.01 eV


C/N=C1\C(Cl)=CCC1O
  CN[C@]12O[C@H]1CC=C2Cl   energy change 0.79 ± 0.03 eV
  CN[C]/C(Cl)=C\CC=O   energy change 1.84 ± 0.03 eV
  C/N=C1/C=CC=C1Cl.O   energy change 0.67 ± 0.03 eV  (loss of water)
  C=N[C@@]12[C@@H](C[C@H]1O)[C@H]2Cl   energy change 1.44 ± 0.03 eV
  CN=C=C(Cl)CCC=O   energy change 0.91 ± 0.03 eV
  C=NC1=C(Cl)CCC1O   energy change 0.07 ± 0.03 eV  ([1,5] hydrogen shift)
  CNC1=C(Cl)C=CC1O   energy change 0.22 ± 0.03 eV  ([1,5] hydrogen shift)
  C/C=C(Cl)\C(C=O)=N/C   energy change 0.44 ± 0.03 eV


C=C1C(=O)N(CC)/C1=C\CN
  C=C.C=C1C(=O)N=C1CCN   energy change 1.29 ± 0.03 eV  (loss of ethylene)
  CC/N=C1/C(=C=O)CC1CN   energy change 0.61 ± 0.03 eV  ([3,3] sigmatropic shift)
  C=C=C=CCN.CCN=C=O   energy change 1.53 ± 0.03 eV  (retro-[2+2] cycloaddition)


CNCC(C)(N)C(C)=N
  CC(=N)C(C)=N.CNC   energy change 0.79 ± 0.03 eV  (loss of dimethylamine)
  CC=N.CNCC(C)=N   energy change 0.94 ± 0.03 eV


BrCC1=CCC1.COC1=C(Cl)C1
  CO[C@H]1C[C@]1(Cl)[C@H]1CC=C1CBr   energy change -2.29 ± 0.04 eV  (addition)